Lowest calculated barriers found (gas phase, electronic energies; reactants and products apart; from a machine-learned potential)

C=NN(CC)/C(N)=C\[SiH2]S
→ C#N.CC/N=C(\N)C[SiH2]S: barrier 30.6 ± 0.7 kcal/mol   reaction energy -23.8 ± 0.7 kcal/mol
→ C=N[NH+](CC)/C([NH-])=C\[SiH2]S: barrier 44.7 ± 0.7 kcal/mol   reaction energy 32.1 ± 0.7 kcal/mol

BC.O=C1C=C(C2CCC2)C(=O)O1
→ CB[C@@H]1C(=O)OC(=O)[C@H]1C1CCC1: barrier 1.1 ± 0.9 kcal/mol   reaction energy -31.4 ± 0.9 kcal/mol
→ CBOC1=CC(C2CCC2)C(=O)O1: barrier 51.0 ± 1.0 kcal/mol   reaction energy -38.7 ± 0.9 kcal/mol
→ CBOC1=C(C2CCC2)CC(=O)O1: barrier 51.4 ± 1.0 kcal/mol   reaction energy -40.1 ± 0.9 kcal/mol

C#[N+][O-].C=CCC1=CC(=O)OC1=O
→ C=CC[C@@]12ON=C[C@@H]1C(=O)OC2=O: barrier 11.1 ± 0.9 kcal/mol   reaction energy -39.6 ± 0.9 kcal/mol
→ C=CC[C@@]12C=NO[C@@H]1C(=O)OC2=O: barrier 12.7 ± 0.9 kcal/mol   reaction energy -36.4 ± 0.9 kcal/mol
→ O=C1C=C(CC2C=NOC2)C(=O)O1: barrier 14.7 ± 0.9 kcal/mol   reaction energy -44.2 ± 0.9 kcal/mol
→ C=CCC1=CC(=O)OC12OC=NO2: barrier 18.6 ± 0.9 kcal/mol   reaction energy -28.1 ± 0.9 kcal/mol
→ C=CC/C1=C/C(=O)O/C=N\OC1=O: barrier 38.7 ± 0.9 kcal/mol   reaction energy -10.1 ± 0.9 kcal/mol
→ C#N.C=CCc1cc(=O)ooc1=O: barrier 73.5 ± 1.1 kcal/mol   reaction energy 15.1 ± 0.9 kcal/mol

CCN(C)F
→ C/C=N/C.F: barrier 47.1 ± 0.3 kcal/mol   reaction energy -33.3 ± 0.4 kcal/mol
→ C=NCC.F: barrier 47.3 ± 0.3 kcal/mol   reaction energy -29.3 ± 0.3 kcal/mol
→ C/C=N\C.F: barrier 48.8 ± 0.3 kcal/mol   reaction energy -29.7 ± 0.4 kcal/mol
→ CNC(C)F: barrier 59.3 ± 0.4 kcal/mol   reaction energy -47.1 ± 0.3 kcal/mol
→ CCNCF: barrier 66.4 ± 0.4 kcal/mol   reaction energy -44.1 ± 0.4 kcal/mol
→ CN(C)CF: barrier 66.9 ± 0.3 kcal/mol   reaction energy -37.5 ± 0.3 kcal/mol
→ C=NC.CF: barrier 86.4 ± 0.3 kcal/mol   reaction energy -14.2 ± 0.3 kcal/mol